Lowest calculated barriers found (electronic energies, gas phase; relative to separate molecules; products apart, ions in contact; closed-shell steps only)

Start: CC[C@]12C[C@@]1(C)OO2
  CCC(=O)CC(C)=O   Ea = 21 ± 3 kcal/mol, reaction energy -103 ± 1 kcal/mol

Start: CC#CC(C)(CO)NO
  C=O.CC=C=C(C)NO   Ea = 49 ± 1 kcal/mol, reaction energy 22 ± 1 kcal/mol
  CC#C/N=C(\C)CO.O   Ea = 65 ± 1 kcal/mol, reaction energy -23 ± 1 kcal/mol
  C/C=C1/ONC1(C)CO   Ea = 77 ± 1 kcal/mol, reaction energy -7 ± 1 kcal/mol
  C/C=C1/OCC1(C)NO   Ea = 79 ± 1 kcal/mol, reaction energy -5 ± 1 kcal/mol

Start: C/C(=C\OC(C)[SiH3])CN
  C=C[SiH3].CC(C=O)CN   Ea = 42 ± 1 kcal/mol, reaction energy 5 ± 1 kcal/mol
  CC(C=O)CN.CC=[SiH2]   Ea = 53 ± 1 kcal/mol, reaction energy 23 ± 1 kcal/mol
  C/C(=C\O)CN.C=C[SiH3]   Ea = 62 ± 1 kcal/mol, reaction energy 13 ± 1 kcal/mol
  C[C@@H]([C]O[C@H](C)[SiH3])CN   Ea = 63 ± 1 kcal/mol, reaction energy 43 ± 1 kcal/mol
  C=C(C)CN.CC1O[SiH2]1   Ea = 83 ± 1 kcal/mol, reaction energy 3 ± 1 kcal/mol

Start: C/C(N)=C(\N)O.CC1C=CCO1
  C[C@H]1OCC[C@@H]1[C@](C)(N)C(N)=O   Ea = 21 ± 1 kcal/mol, reaction energy -49 ± 1 kcal/mol
  CC(=N)[C@](N)(O)[C@H]1CCO[C@@H]1C   Ea = 32 ± 1 kcal/mol, reaction energy -27 ± 1 kcal/mol

Start: CC1=C(O)OCC1(N)N
  CC(=C=O)C(N)(N)CO   Ea = 52 ± 1 kcal/mol, reaction energy 11 ± 1 kcal/mol
  CC1=C(O)OCC1=N.N   Ea = 56 ± 1 kcal/mol, reaction energy 5 ± 1 kcal/mol
  CC1=C(N)COC1(N)O   Ea = 62 ± 1 kcal/mol, reaction energy -7 ± 1 kcal/mol
  CC1C(=O)OCC1(N)N   Ea = 62 ± 1 kcal/mol, reaction energy -21 ± 1 kcal/mol
  Cc1c(N)coc1O.N   Ea = 63 ± 1 kcal/mol, reaction energy 7 ± 1 kcal/mol
  C/C=C(/O)OCC(=N)N   Ea = 72 ± 1 kcal/mol, reaction energy 7 ± 1 kcal/mol

Start: C/N=C(/C=S)C(C)C
  CC(C)C1=CSN1C   Ea = 36 ± 2 kcal/mol, reaction energy 11 ± 1 kcal/mol
  C=N/C(=C\S)C(C)C   Ea = 54 ± 2 kcal/mol, reaction energy 0 ± 1 kcal/mol
  CNC(=C=S)C(C)C   Ea = 56 ± 2 kcal/mol, reaction energy 7 ± 1 kcal/mol
  C.C=N/C(C=S)=C/C   Ea = 78 ± 1 kcal/mol, reaction energy 19 ± 1 kcal/mol
  CN1C(C=S)C1(C)C   Ea = 80 ± 2 kcal/mol, reaction energy 12 ± 1 kcal/mol

Start: CC(C)=C(F)S.COC1CNO1
  CO[C@H]1CN([C@@](F)(S)C(C)C)O1   Ea = 57 ± 1 kcal/mol, reaction energy -25 ± 1 kcal/mol

Start: C=C=C=C1OCCC1C
  C=CC#COCCC=C   Ea = 56 ± 1 kcal/mol, reaction energy 24 ± 1 kcal/mol
  CC#C[C@]12C[C@H]1CCO2   Ea = 74 ± 1 kcal/mol, reaction energy 4 ± 1 kcal/mol
  C=C=C=C=C(C)CCO   Ea = 89 ± 1 kcal/mol, reaction energy 19 ± 1 kcal/mol
  CC#C[C@]12O[C@H]1C[C@H]2C   Ea = 92 ± 1 kcal/mol, reaction energy 19 ± 1 kcal/mol

Start: CO/C(N)=C/C(C)N
  C.COC(=N)/C=C/N   Ea = 59 ± 1 kcal/mol, reaction energy 5 ± 1 kcal/mol
  CC(N)C=C=N.CO   Ea = 65 ± 1 kcal/mol, reaction energy 30 ± 1 kcal/mol
  C[C@H](N)[C@H](C)C(N)=O   Ea = 66 ± 1 kcal/mol, reaction energy -34 ± 1 kcal/mol
  CO/C(N)=[C-]/C(C)[NH3+]   Ea = 71 ± 1 kcal/mol, reaction energy 69 ± 1 kcal/mol
  C=C/C=C(\N)OC.N   Ea = 78 ± 1 kcal/mol, reaction energy 15 ± 1 kcal/mol

Start: C=CP(O)CC.PC1=CS1
  CCP(O)CCC1SC1=P   Ea = 19 ± 1 kcal/mol, reaction energy -54 ± 1 kcal/mol

Start: COC1(F)C=CSC(=N)S1
  CO/C(F)=C/C=S.N=C=S   Ea = 35 ± 1 kcal/mol, reaction energy 15 ± 1 kcal/mol
  CO/C(F)=C\C=S.N=C=S   Ea = 35 ± 1 kcal/mol, reaction energy 17 ± 1 kcal/mol
  COC(=S)/C=C\SC(=N)F   Ea = 46 ± 1 kcal/mol, reaction energy 0 ± 1 kcal/mol
  COC(F)(S)/C=C\SC#N   Ea = 57 ± 1 kcal/mol, reaction energy 10 ± 1 kcal/mol
  C=O.N=C1SCC=C(F)S1   Ea = 59 ± 1 kcal/mol, reaction energy 18 ± 1 kcal/mol
  COC1=C=CSC(=N)S1.F   Ea = 64 ± 1 kcal/mol, reaction energy 41 ± 1 kcal/mol

Start: C[C@](N)(Br)[C@@](C)(C=C=N)NN
  CC(=[NH2+])C(C)(C=C=N)NN.[Br-]   Ea = 24 ± 1 kcal/mol, reaction energy 11 ± 1 kcal/mol
  C.CC(N)(Br)/C(C=C=N)=N/N   Ea = 92 ± 2 kcal/mol, reaction energy 5 ± 1 kcal/mol